Reactions found by calculation (electronic energies, gas phase; products apart; closed-shell steps only; ±0.6 kcal/mol)

C[C@@H]1C[S:1][C@@H:2]2[C@@]1(C)CC[CH2:3]2 → C[C@H](C[SH:1])[C@]1(C)CC[CH:3]=[CH:2]1 (rearrangement): broken S1-C2, C3-H4; formed S1-H4; ΔE +20 kcal/mol; activation energy 74 kcal/mol

* * *

C[O:1][C:2](O)(/C=N/N)[OH:3] → C[OH:1].N/N=C/[C:2](O)=[O:3] (loss of methanol): broken O1-C2, O3-H4; formed O1-H4; ΔE +2 kcal/mol; activation energy 38 kcal/mol

CO[C:1](/C=N/N)([OH:2])[OH:3] → CO[C:1](/C=N/N)=[O:2].[OH2:3] (loss of water): broken C1-O3, O2-H4; formed O3-H4; ΔE -2 kcal/mol; activation energy 43 kcal/mol

N/[N:4]=C/[C:3](O)(O)[O:2][CH3:1] → N[NH:4]C=[C:3](O)O.[CH2:1]=[O:2] (loss of formaldehyde): broken C1-H5, O2-C3; formed N4-H5; ΔE +30 kcal/mol; activation energy 60 kcal/mol

COC(O)(O)/[CH:1]=[N:2]/[NH2:3] → COC(O)(O)[C:1]#[N:2].[NH3:3] (loss of ammonia): broken C1-H4, N2-N3; formed N3-H4; ΔE -11 kcal/mol; activation energy 64 kcal/mol

COC(O)(O)/[CH:1]=N/[NH2:2] → COC(O)(O)[C:1]#[N+][NH-:2].[H:3][H:4] (loss of hydrogen): broken C1-H3, N2-H4; formed H3-H4; ΔE +62 kcal/mol; activation energy 81 kcal/mol